Calculated reactions, lowest barriers found (gas phase, electronic energies; products apart; closed-shell steps only; machine-learned potential, ±0.6 kcal/mol)

# CC1=C(Cl)CCCC1=S
- CC1=C(S)CCC=C1Cl: barrier 64.7 kcal/mol   ΔE = +6.8 kcal/mol
- C=C/C(Cl)=C(/C)C(=C)S: barrier 77.7 kcal/mol   ΔE = +28.4 kcal/mol
- CC1=C=CCCC1=S.Cl: barrier 87.2 kcal/mol   ΔE = +60.1 kcal/mol